Easiest computed reactions found for CSC(=O)CS, by partner (electronic energies, gas phase; reactants and products apart; from a machine-learned potential, ±0.6 kcal/mol)

| partner | products | barrier (kcal/mol) | reaction energy (kcal/mol) |
|---|---|---|---|
| formic acid | CSC(O)(CS)OC=O | 17.3 | 2.6 |
| methylamine | CNC(O)(CS)SC | 32.2 | -4.4 |
| N,N-dimethylvinylamine | CSC(CC(=O)CS)N(C)C | 22.3 | -14.3 |
| cyclopentadiene | CS[C@]1(CS)O[C@H]2C=C[C@@H]1C2 | 28.8 | -0.7 |
| silane | CSC(CS)O[SiH3] | 39.6 | -29.7 |
| hydrazine | CS.NNC(=O)CS | 22.9 | -8.9 |